Isomers, calculated energies in kcal/mol (electronic energies, gas phase; best shapes found; from a machine-learned potential, ±0.6 kcal/mol)

C(=C1CCCC1)C1CO1 < C1C[C@@H]2[C@H](C1)[C@@H]2[C@@H]1CO1 < C(=C1\CO1)/C1CCCC1
0.0, 9.2, 10.0

CP(F)C1CC(=O)CO1 < CP(F)C1=CC(O)CO1 < CP(F)C1COC=CO1 < C=C(OCC=O)P(C)F < C=COCC(=O)P(C)F < CC1CO/C(=P\F)CO1 < C=C(O/C=C/O)P(C)F
0.0, 7.6, 17.3, 19.6, 20.5, 21.1, 29.3